Computed reactions, easiest found (gas phase, no zero-point energy; relative to separate molecules; products apart, ions in contact; closed-shell steps only; from a machine-learned potential)

Reactant: CC#CC1(C)C=C(O)C1
Product: C=C(O)/C=C(\C)C#CC
Barrier: 34.1 ± 0.4 kcal/mol
Reaction energy: -9.8 ± 0.4 kcal/mol

Reactant: CC#CC1(C)C=C(O)C1
Product: C/C=C1/[C@H]2C(=O)C[C@@]12C
Barrier: 58.8 ± 0.4 kcal/mol
Reaction energy: -10.7 ± 0.4 kcal/mol

Reactant: CC#CC1(C)C=C(O)C1
Product: CC#CC(C)(C)C=C=O
Barrier: 75.3 ± 0.4 kcal/mol
Reaction energy: -11.1 ± 0.4 kcal/mol

Reactant: CC#CC1(C)C=C(O)C1
Product: C#CC.CC1=CC(=O)C1
Barrier: 86.2 ± 0.4 kcal/mol
Reaction energy: 11.1 ± 0.4 kcal/mol

Reactant: CSC[NH3+]
Product: C[SH+]CN
Barrier: 30.2 ± 0.3 kcal/mol
Reaction energy: 13.2 ± 0.3 kcal/mol

Reactant: CSC[NH3+]
Product: CCS[NH3+]
Barrier: 67.3 ± 0.3 kcal/mol
Reaction energy: 11.0 ± 0.3 kcal/mol

Reactant: CSC[NH3+]
Product: CSC=[NH2+].[H][H]
Barrier: 82.8 ± 0.3 kcal/mol
Reaction energy: 20.9 ± 0.3 kcal/mol

Reactant: S=C1COCCC1Br
Product: C=C(S)C(Br)CC=O
Barrier: 55.9 ± 0.6 kcal/mol
Reaction energy: 3.5 ± 0.6 kcal/mol

Reactant: S=C1COCCC1Br
Product: SC1=COCCC1Br
Barrier: 58.1 ± 0.6 kcal/mol
Reaction energy: -5.3 ± 0.6 kcal/mol

Reactant: S=C1COCCC1Br
Product: S=C1COCC(Br)C1
Barrier: 67.9 ± 0.6 kcal/mol
Reaction energy: -0.8 ± 0.6 kcal/mol

Reactant: S=C1COCCC1Br
Product: S=C1COCC1CBr
Barrier: 78.4 ± 0.6 kcal/mol
Reaction energy: 1.4 ± 0.6 kcal/mol

Reactant: S=C1COCCC1Br
Product: C=CC(Br)C(=S)CO
Barrier: 79.7 ± 0.6 kcal/mol
Reaction energy: 12.8 ± 0.6 kcal/mol

Reactant: C=CC1=NC1C.C=CSNNC
Product: C=CC1=C(C)N1CCSNNC
Barrier: 40.6 ± 0.8 kcal/mol
Reaction energy: 11.2 ± 0.8 kcal/mol

Reactant: C=CC1=NC1C.C=CSNNC
Product: C/C=C1/C(C)N1/C=C\SNNC
Barrier: 55.0 ± 0.8 kcal/mol
Reaction energy: -14.0 ± 0.8 kcal/mol